Isomers, calculated energies in kcal/mol (electronic energies, gas phase; best shapes found; machine-learned potential, ±0.4 kcal/mol)

C=C/C=C/C=C(\C)CO  0.0
C=C/C=C\C=C(/C)CO  1.4
C/C(=C\C1C=CC1)CO  16.8
C[C@H](CO)[C@H]1[C@H]2C=C[C@H]21  35.5